Isomers, calculated energies in kJ/mol (gas phase, electronic energies; best shapes found; ±3 kJ/mol)

FC1(C(=S)C=S)CS1  0
FCC(=S)C(=S)C=S  4
FC1(C(S)=C=S)CS1  8

C=C1/C(=C\C)[C@@H](O)[C@]1(C)ON  0
CC=C=C(C)C(C)(C=O)ON  4
CC=C=C(C)[C@@]1(C)ON[C@@H]1O  33
CC#C[C@@]1(C)[C@@H](O)[C@@]1(C)ON  69

N=C/C=C(\NO)OCN  0
N=C/C=C(/NO)OCN  8
NC=C=C(NO)OCN  85

CCC(Cl)CS[SiH3]  0
CCCC(Cl)S[SiH3]  9
C[C@@H]([SiH3])C[C@@H](S)Cl  80